Computed reactions and barriers (gas phase, no zero-point energy; products apart; closed-shell steps only)

CO[C:1]1=[C:2](C)CCC1[NH2:3]>>CO[C@@:1]12[C@@H](CC[C@H:2]1C)[NH:3]2
broken N3-H4; formed C1-N3, C2-H4
barrier 75.9 ± 0.6 kcal/mol, energy change 10.0 ± 0.6 kcal/mol

COC1=[C:1](C)[CH2:2][CH2:3][CH:4]1N>>CO/C([CH:1](C)[CH:2]=[CH2:3])=[CH:4]\N
broken C2-H5, C3-C4; formed C1-H5
barrier 81.7 ± 0.7 kcal/mol, energy change 18.0 ± 0.6 kcal/mol

C[C:2]1=C(O[CH3:1])C(N)CC1>>C[C@@H:2]1CC[C@@H](N)[C-]1[O+]=[CH2:1]
broken C1-H3; formed C2-H3
barrier 85.4 ± 2.1 kcal/mol, energy change 48.6 ± 0.6 kcal/mol

COC1=C(C)C[CH2:1][CH:2]1[NH2:3]>>CO/C(=C(\C)C[CH3:1])[CH:2]=[NH:3]
broken C1-C2, N3-H4; formed C1-H4
barrier 101.7 ± 0.6 kcal/mol, energy change 13.1 ± 0.6 kcal/mol

CO[C:1]1=C(C)CC[CH:2]1[NH2:3]>>CO/[CH:1]=C(\C)CC[CH:2]=[NH:3]
broken C1-C2, N3-H4; formed C1-H4
barrier 101.8 ± 0.6 kcal/mol, energy change 14.6 ± 0.6 kcal/mol


C[C@:1]12C[C@H:2]1[C:3](=O)[N:4]2C=O>>C/[C:1](C[CH:2]=[C:3]=O)=[N:4]\C=O
broken C1-C2, C3-N4
barrier 25.6 ± 0.6 kcal/mol, energy change 2.8 ± 0.6 kcal/mol

O=C1[C@@H]2C[C@:2]2([CH3:1])[N:3]1C=[O:4]>>O=C(C1C[C:2]1=[CH2:1])/[N:3]=C/[OH:4]
broken C1-H5, C2-N3; formed O4-H5
barrier 58.8 ± 0.6 kcal/mol, energy change 14.8 ± 0.6 kcal/mol

C[C@:1]12C[C@H:2]1[C:3](=O)[N:4]2C=O>>C[C:1]1=[CH:2]C1.O=C[N:4]=[C:3]=O
broken C1-N4, C2-C3
barrier 64.5 ± 0.6 kcal/mol, energy change 37.9 ± 0.6 kcal/mol

O=CN1C(=[O:4])[C@@H:3]2C[C@:2]12[CH3:1]>>O=CN1C([OH:4])=[CH:3]C[C:2]1=[CH2:1]
broken C1-H5, C2-C3; formed O4-H5
barrier 77.4 ± 0.6 kcal/mol, energy change -13.2 ± 0.6 kcal/mol